Easiest reactions found, calculated (gas phase, electronic energies; reactants and products apart; ±2 kJ/mol)

Reactions of C=C=NCC(C)=O
→ C=C(C)OCC#N: energy change -36 kJ/mol, barrier 150 kJ/mol  ([3,3] sigmatropic shift)
→ C=C1N=CC(C)O1: energy change -62 kJ/mol, barrier 177 kJ/mol
→ C=C1CN=C(C)O1: energy change -92 kJ/mol, barrier 211 kJ/mol
→ C#CN1CC1(C)O: energy change 148 kJ/mol, barrier 220 kJ/mol
→ C=C1CNC(=C)O1: energy change -27 kJ/mol, barrier 264 kJ/mol
→ C=C=N/C=C(\C)O: energy change 26 kJ/mol, barrier 267 kJ/mol  ([1,3] hydrogen shift)
→ C=C=NCC(=C)O: energy change 42 kJ/mol, barrier 293 kJ/mol  ([1,3] hydrogen shift)
→ C=C=O.C=CN=C: energy change 93 kJ/mol, barrier 299 kJ/mol  (loss of ketene)
Reactions of CC1O/C1=N/COO
→ CCC(=O)/N=C\OO: energy change -163 kJ/mol, barrier 148 kJ/mol
Reactions of C=NOOC.Cc1ncc(CO)o1
→ COC1(C)OC(CO)=CN1CN=O: energy change -162 kJ/mol, barrier 104 kJ/mol
→ COONCOCc1cnc(C)o1: energy change -36 kJ/mol, barrier 214 kJ/mol  (addition)